Calculated reactions, lowest barriers found (gas phase, electronic energies; relative to separate molecules; products apart, ions in contact; closed-shell steps only; machine-learned potential)

product, barrier, reaction energy (kcal/mol)

Reactions of C[C@@H]1CC[C@H](Cl)ON1
CC1CCC(Cl)[NH+]1[O-]	60 ± 2	16 ± 1  ([1,2] shift of a group)
CC(N)CCC(=O)Cl	64 ± 2	-39 ± 1
O=CCCC1C[NH2+]1.[Cl-]	72 ± 1	-5 ± 1  (loss of chloride)
CC(=N)CCC(O)Cl	74 ± 2	-33 ± 1
CN[C@@H]1CC[C@H](Cl)O1	80 ± 1	-24 ± 1
C=CCCC(Cl)ON	85 ± 1	19 ± 1
CC(C/C=C\Cl)NO	86 ± 1	18 ± 1

---

Reactions of O=C=CC(=S)Cl
O=C1C=C(Cl)S1	7 ± 1	4 ± 1  (ring closure (ring of 4))
O=C(Cl)C=C=S	15 ± 1	-2 ± 1  ([1,3] shift of a group)
Cl.O=C=C=C=S	42 ± 1	10 ± 1  (loss of hydrogen chloride)
O=C=C=C(S)Cl	47 ± 1	20 ± 1  ([1,3] hydrogen shift)
O=CC1=C(Cl)S1	66 ± 1	44 ± 1

---

Reactions of C[C@@H]1[SiH2]C[C@](Br)(C#N)C1=S
CC1=C(S)C(Br)(C#N)C[SiH2]1	61 ± 1	-4 ± 1  ([1,3] hydrogen shift)
C[C@H]1C(=S)[C@@]2(Br)[C]N[Si@@H]1C2	77 ± 1	22 ± 1
CC(=C=S)[SiH2]CC(Br)C#N	79 ± 1	11 ± 1

---

Reactions of CNC1(O)[SiH2]CC(N)=CS1
CNC(=O)[SiH2]CC(N)C=S	21 ± 1	-5 ± 1
CN.NC1=CSC(=O)[SiH2]C1	35 ± 1	5 ± 1  (loss of methylamine)
CNC1(O)[SiH2]C=C([NH3+])[CH-]S1	71 ± 1	49 ± 1  ([1,3] hydrogen shift)

---

Reactions of C[C@@H]1C[C@]1(Br)P(C)S
CC(C)C(Br)=P(C)=S	55 ± 1	-4 ± 1
CCCC1(Br)SP1C	57 ± 1	-9 ± 1
C/C=C/C(Br)P(C)S	69 ± 1	-7 ± 1

---

Reactions of CNC(=O)OC(C)(C)C
C=C(C)C.CNC(=O)O	45 ± 1	16 ± 1
C/N=C(/O)OC(C)(C)C	50 ± 1	22 ± 1  ([1,3] hydrogen shift)
CC(C)(C)O.CN=C=O	53 ± 1	24 ± 1
COC(=N)OC(C)(C)C	82 ± 1	25 ± 1  ([1,3] shift of a group)
CC(C)(C)OC1(O)CN1	90 ± 1	45 ± 1
C=N.CC(C)(C)O[C]O	105 ± 1	76 ± 1

---

Reactions of C[C@@H]1NC=C[C@@H](C)N1
C/C=C/C=N.CC=N	49 ± 1	27 ± 1  (retro-[4+2] cycloaddition)
C=CNC(C)CC=N	55 ± 1	14 ± 1
C/C=N\C(C)/C=C\N	70 ± 1	13 ± 1
C=CN/C=C\C(C)N	72 ± 1	14 ± 1
C=C/C=C\NC(C)N	76 ± 1	13 ± 1

---

Reactions of COCc1ccco1.[CH2-][S+](C)C
[CH2-][S+](C)CC1(COC)CC=CO1	32 ± 1	-7 ± 1  (addition)